Easiest reactions found, calculated (electronic energies, gas phase; products apart; from a machine-learned potential)

reaction, reaction energy, barrier (kJ/mol)
CC1=C=CC(C)CC1>>C=C.CC#C/C=C\C,+63 ± 1,195 ± 2
CC1=C=CC(C)CC1>>C#CC(C)CCC=C,-12 ± 1,208 ± 1
CC1=C=CC(C)CC1>>C[C@]12C=C[C@H](CC1)C2,-173 ± 1,350 ± 2
CC(C#CN)CO>>C=O.CC=C=CN,+80 ± 2,193 ± 2
CC(C#CN)CO>>C=C(C)C#CN.O,+42 ± 2,294 ± 2
CC(C#CN)CO>>CC(C=C=N)CO,-45 ± 2,313 ± 2
CC(C#CN)CO>>CC1CO/C1=C/N,-19 ± 2,316 ± 2
CC(C#CN)CO>>CC(=C=C=N)CO.[H][H],+145 ± 2,365 ± 2
CCC1(O)CN(C)CCO1>>CCC(=O)CN(C)CCO,+36 ± 3,197 ± 3
CCC1(O)CN(C)CCO1>>C/C=C1/CN(C)CCO1.O,+80 ± 3,287 ± 3
CCC1(O)CN(C)CCO1>>CC.CN1CCOC(=O)C1,+22 ± 3,380 ± 3